Calculated reactions (gas phase, electronic energies; relative to separate molecules; closed-shell steps only; from a machine-learned potential)

COC1(/N=[CH:1]\[Br:2])CO1 → COC1([N+]#[C-:1])CO1.[BrH:2] (loss of hydrogen bromide): broken C1–Br2, C1–H3; formed Br2–H3; barrier 36 ± 1 kcal/mol

* * *

CC/[CH:1]=[N:2]/SCC[OH:3] → CC[CH:1]1[NH:2]SCC[O:3]1 (rearrangement): broken O3–H4; formed C1–O3, N2–H4; barrier 54 ± 1 kcal/mol

CC/C=[N:1]/[S:2][CH2:3]CO → CCC=[NH:1].OC[CH:3]=[S:2] (fragmentation): broken N1–S2, C3–H4; formed N1–H4; barrier 62 ± 1 kcal/mol

CC/C=[N:1]/[S:2][CH2:3][CH2:4][OH:5] → CC/C=[NH+:1]/[S-:2].[CH3:3][CH:4]=[O:5] (loss of acetaldehyde): broken S2–C3, C4–H6, O5–H7; formed N1–H7, C3–H6; barrier 69 ± 1 kcal/mol

CC/C=N/S[CH2:1][CH2:2][OH:3] → CC/C=N/S[CH:1]=[CH2:2].[OH2:3] (loss of water): broken C1–H4, C2–O3; formed O3–H4; barrier 69 ± 1 kcal/mol

CC/C=N/[S:1][CH2:2][CH2:3]O → CC/C=N/[SH:1].O[CH:3]=[CH2:2] (fragmentation): broken S1–C2, C3–H4; formed S1–H4; barrier 77 ± 2 kcal/mol

CC/[CH:1]=[N:2]/SC[CH2:3]O → CC[C@H:1]1[NH:2]SC[C@@H:3]1O (rearrangement): broken C3–H4; formed C1–C3, N2–H4; barrier 92 ± 1 kcal/mol

* * *

C[P:2](N=[CH2:1])[CH2:3][CH2:4]F → C/[P:2]=N/[CH3:1].F[CH:4]=[CH2:3] (fragmentation): broken P2–C3, C4–H5; formed C1–H5; barrier 51 ± 1 kcal/mol

C=NP(C)[CH2:1][CH2:2][F:3] → C=NP(C)[CH:1]=[CH2:2].[FH:3] (loss of hydrogen fluoride): broken C1–H4, C2–F3; formed F3–H4; barrier 61 ± 1 kcal/mol

C=N[P:1](C)[CH2:2][CH2:3][F:4] → C=N[P:1](C)[F:4].[CH2:2]=[CH2:3] (loss of ethylene): broken P1–C2, C3–F4; formed P1–F4; barrier 61 ± 1 kcal/mol

CP(C[CH2:3]F)[N:2]=[CH2:1] → CP1C[CH:3](F)[CH2:1][NH:2]1 (rearrangement): broken C3–H4; formed C1–C3, N2–H4; barrier 89 ± 1 kcal/mol

* * *

CCN(CF)[CH2:1][CH2:2][NH2:3] → CCN(CF)[CH:1]=[CH2:2].[NH3:3] (loss of ammonia): broken C1–H4, C2–N3; formed N3–H4; barrier 71 ± 1 kcal/mol

NCC[N:3](CF)[CH2:2][CH3:1] → NCC[NH:3]CF.[CH2:1]=[CH2:2] (loss of ethylene): broken C1–H4, C2–N3; formed N3–H4; barrier 76 ± 1 kcal/mol

CC[N:1]([CH2:2][F:3])[CH2:4]CN → CC[N:1]=[CH2:2].NC[CH2:4][F:3] (fragmentation): broken N1–C4, C2–F3; formed F3–C4; barrier 90 ± 1 kcal/mol

C[CH2:1][N:2](CCN)[CH2:3]F → C/[CH:1]=[N:2]\CCN.F[CH3:3] (loss of fluoromethane): broken C1–H4, N2–C3; formed C3–H4; barrier 93 ± 2 kcal/mol

C[CH2:1][N:2](CF)CC[NH2:3] → C[CH2:1][NH:3]CC[NH:2]CF (rearrangement): broken C1–N2, N3–H4; formed C1–N3, N2–H4; barrier 102 ± 1 kcal/mol

* * *

ClC1([CH:2]=[CH2:1])CC1.F/[C:3](Br)=C\[SH:4] → F[C@@:3](Br)(C=[S:4])[C@@H:2](C1(Cl)CC1)[CH3:1] (addition): broken S4–H5; formed C1–H5, C2–C3; barrier 23 ± 1 kcal/mol

ClC1([CH:2]=[CH2:1])CC1.F/[C:3](Br)=C\[SH:4] → F[C:3](Br)(C=[S:4])[CH2:1][CH2:2]C1(Cl)CC1 (addition): broken S4–H5; formed C1–C3, C2–H5; barrier 26 ± 1 kcal/mol

ClC1([CH:2]=[CH2:1])CC1.F/C(Br)=C\[SH:3] → F/C(Br)=C\[S:3][CH:2](C1(Cl)CC1)[CH3:1] (addition): broken S3–H4; formed C1–H4, C2–S3; barrier 43 ± 1 kcal/mol

ClC1([CH:2]=[CH2:1])CC1.F/C(Br)=C\[SH:3] → F/C(Br)=C\[S:3][CH2:1][CH2:2]C1(Cl)CC1 (addition): broken S3–H4; formed C1–S3, C2–H4; barrier 49 ± 1 kcal/mol

* * *

C[C@H]1C[C@H:1]([CH3:2])[O:3]CO1 → CC(C[CH:1]=[CH2:2])OC[OH:3] (rearrangement): broken C1–O3, C2–H4; formed O3–H4; barrier 69 ± 1 kcal/mol

C[C@@H]1OC[O:3][C@@H:2](C)[CH2:1]1 → CC(OC[OH:3])/[CH:1]=[CH:2]\C (rearrangement): broken C1–H4, C2–O3; formed O3–H4; barrier 84 ± 1 kcal/mol

C[C@H]1C[C@H:1](C)[O:3][CH2:2]O1 → CC(C[CH2:1]C)O[CH:2]=[O:3] (rearrangement): broken C1–O3, C2–H4; formed C1–H4; barrier 93 ± 2 kcal/mol

C[C@@H]1OC[O:3][C@@H:1](C)[CH2:2]1 → C[C@@H]1OC[O:3][C@@H:2]1[CH2:1]C (rearrangement): broken C1–O3, C2–H4; formed C1–H4, C2–O3; barrier 93 ± 1 kcal/mol

* * *

CS[n:1]1c[cH:2][nH][nH:3][nH:4]1 → CS/[N:1]=C/[CH2:2]N[N:3]=[NH:4] (rearrangement): broken N1–N4, N3–H5; formed C2–H5; barrier 39 ± 1 kcal/mol

CSn1[cH:1]c[nH:2][nH:3][nH:4]1 → CSN([CH2:1]C=[NH:2])[N:4]=[NH:3] (rearrangement): broken N2–N3, N4–H5; formed C1–H5; barrier 41 ± 1 kcal/mol

CS[n:1]1cc[nH][nH][nH:2]1 → CS/[N:1]=C/C=[NH+]/N[NH-:2] (ring opening): broken N1–N2; barrier 41 ± 2 kcal/mol

c1[n:3]([S:2][CH3:1])[nH][nH][nH][cH:4]1 → C1=[N:3]NNN[CH2:4]1.[CH2:1]=[S:2] (fragmentation): broken C1–H5, S2–N3; formed C4–H5; barrier 51 ± 1 kcal/mol

* * *

C[C:1]1=C(Cl)[N:2]([OH:3])CC12C=C2 → C[C:1]1([OH:3])C(Cl)=[N:2]CC12C=C2 ([1,3] shift of a group): broken N2–O3; formed C1–O3; barrier 39 ± 1 kcal/mol

CC1=C(Cl)[N:1]([OH:2])C[C:3]12C=[CH:4]2 → CC1=[C:3](/C=[CH:4]\[OH:2])C[N:1]=C1Cl (rearrangement): broken N1–O2, C3–C4; formed O2–C4; barrier 43 ± 2 kcal/mol

CC1=C(Cl)[N:1]([OH:2])[CH2:3]C12C=C2 → CC1=C(Cl)[N:1]=[CH:3]C12C=C2.[OH2:2] (loss of water): broken N1–O2, C3–H4; formed O2–H4; barrier 44 ± 2 kcal/mol

C[C:1]1=[C:2]([Cl:3])N([OH:4])CC12C=C2 → C[C:1]1([Cl:3])C2(C=C2)C[N+]([O-:4])=[CH:2]1 (rearrangement): broken C2–Cl3, O4–H5; formed C1–Cl3, C2–H5; barrier 74 ± 2 kcal/mol

CC1=C(Cl)[N:1]([OH:2])[CH2:3]C12C=C2 → C/C(=C(\Cl)[N:1]=[O:2])C1([CH3:3])C=C1 (rearrangement): broken N1–C3, O2–H4; formed C3–H4; barrier 106 ± 1 kcal/mol